Calculated reactions, lowest barriers found (gas phase, no zero-point energy; products apart; closed-shell steps only; from a machine-learned potential)

Reactant: CCC(NS)C(O)=C=S
Product: CC/C=N/S.OC#CS
Reaction energy: +33.8 ± 0.6 kcal/mol
Barrier: 43.9 ± 0.7 kcal/mol

Reactant: CCC(NS)C(O)=C=S
Product: CC[C@@H]1N(S)[C@]1(O)C=S
Reaction energy: -1.0 ± 0.6 kcal/mol
Barrier: 46.8 ± 2.1 kcal/mol

Reactant: CCC(NS)C(O)=C=S
Product: CCC(NS)C(=O)C=S
Reaction energy: -15.3 ± 0.6 kcal/mol
Barrier: 53.3 ± 2.1 kcal/mol

Reactant: CCC(NS)C(O)=C=S
Product: CC[C@@H](NS)[C@H]1OC1=S
Reaction energy: +0.9 ± 0.7 kcal/mol
Barrier: 64.4 ± 0.6 kcal/mol

Reactant: CCC(NS)C(O)=C=S
Product: CC/C=N\S.OC=C=S
Reaction energy: +20.4 ± 0.7 kcal/mol
Barrier: 98.0 ± 0.6 kcal/mol

* * *

Reactant: CC[C@@]1(F)N=C[C@H](C)C1=O
Product: C=C.CC1CN=C(F)C1=O
Reaction energy: +26.3 ± 0.7 kcal/mol
Barrier: 57.4 ± 0.7 kcal/mol

Reactant: CC[C@@]1(F)N=C[C@H](C)C1=O
Product: C/C=C1\N=CC(C)C1=O.F
Reaction energy: +7.8 ± 0.7 kcal/mol
Barrier: 58.2 ± 0.7 kcal/mol

Reactant: CC[C@@]1(F)N=C[C@H](C)C1=O
Product: C=C.CC1C=NC(F)=C1O
Reaction energy: +41.0 ± 0.7 kcal/mol
Barrier: 64.9 ± 0.7 kcal/mol

Reactant: CC[C@@]1(F)N=C[C@H](C)C1=O
Product: CC/C(F)=N/C=C(/C)C=O
Reaction energy: +7.4 ± 0.7 kcal/mol
Barrier: 69.1 ± 2.1 kcal/mol

Reactant: CC[C@@]1(F)N=C[C@H](C)C1=O
Product: CC.CC1=CN=C(F)C1=O
Reaction energy: +26.6 ± 0.7 kcal/mol
Barrier: 76.3 ± 0.7 kcal/mol

Reactant: CC[C@@]1(F)N=C[C@H](C)C1=O
Product: CCC1(F)N=CC(C)=C1O
Reaction energy: +5.3 ± 0.7 kcal/mol
Barrier: 77.3 ± 0.7 kcal/mol

* * *

Reactant: CC[C@@H]1NOC[C@@H]1C
Product: C=CC.CC/C=[NH+]/[O-]
Reaction energy: +31.0 ± 0.6 kcal/mol
Barrier: 45.5 ± 0.6 kcal/mol

Reactant: CC[C@@H]1NOC[C@@H]1C
Product: CCOCC(C)C=N
Reaction energy: -20.4 ± 0.6 kcal/mol
Barrier: 83.8 ± 2.1 kcal/mol

* * *

Reactant: NC/C=C1/OCC1=S
Product: NC/C=C1/O[C@@H]2S[C@H]12
Reaction energy: +9.3 ± 0.6 kcal/mol
Barrier: 55.0 ± 0.6 kcal/mol